Computed reactions, easiest found (gas phase, electronic energies; products apart)

reactant: C[C@H]1CO[C@@]1(O)C=O
product: CC(CO)C(=O)C=O
barrier: 42.8 ± 0.3 kcal/mol
reaction energy: -11.1 ± 0.3 kcal/mol

reactant: C[C@H]1CO[C@@]1(O)C=O
product: C/C=C(/O)C=O.C=O
barrier: 55.0 ± 2.0 kcal/mol
reaction energy: 11.3 ± 0.3 kcal/mol

reactant: C[C@H]1CO[C@@]1(O)C=O
product: CCCOC(=O)C=O
barrier: 81.6 ± 0.3 kcal/mol
reaction energy: -19.0 ± 0.3 kcal/mol